Easiest reactions found, calculated (gas phase, no zero-point energy; reactants and products apart; closed-shell steps only; machine-learned potential)

**C/C=N\CC(C)(C=O)CC**

| product | barrier (kcal/mol) | reaction energy (kcal/mol) | kind |
|---|---|---|---|
| C=C(C=O)CC.C=NCC | 55.6 ± 0.7 | +23.2 ± 0.7 |  |
| C/C=N\C=C(/C)CC.C=O | 69.5 ± 0.7 | +26.5 ± 0.7 | loss of formaldehyde |
| C[C]NCC(C)(C=O)CC | 82.8 ± 0.7 | +33.9 ± 0.7 | [1,2] hydrogen shift |

**O=C=NC(=S)SC1=C2OC21**

| product | barrier (kcal/mol) | reaction energy (kcal/mol) | kind |
|---|---|---|---|
| O=C=NC(=S)S1#CC=1C=O | 1.8 ± 0.7 | -24.5 ± 0.7 |  |
| O=C(N=C=S)[C@]12O[C@H]1C2=S | 11.1 ± 0.7 | -24.0 ± 0.7 | [3,3] sigmatropic shift |
| C#CSC(=S)N=C=O.[C-]#[O+] | 22.2 ± 0.7 | -62.3 ± 0.7 | loss of carbon monoxide |
| O=C(N=C=S)C1OC1=C=S | 28.6 ± 2.1 | -39.6 ± 0.7 |  |

**C=NNC=C=O.O/N=C\S**

| product | barrier (kcal/mol) | reaction energy (kcal/mol) | kind |
|---|---|---|---|
| C=NNCC(=O)N(O)C=S | 22.9 ± 0.7 | -39.7 ± 0.7 | addition |

**C/C(Br)=C(\N)C#CN=C=O**

| product | barrier (kcal/mol) | reaction energy (kcal/mol) | kind |
|---|---|---|---|
| C=C(Br)C(N)=C=CN=C=O | 61.9 ± 0.7 | -1.4 ± 0.7 | [1,5] hydrogen shift |
| C/C(Br)=C1/C=C=NC(=O)N1 | 85.7 ± 0.8 | +6.0 ± 0.7 |  |

**CCCN(C)[SiH2]C**

| product | barrier (kcal/mol) | reaction energy (kcal/mol) | kind |
|---|---|---|---|
| [CH2-][SiH2][NH+](C)CCC | 61.8 ± 0.5 | +48.5 ± 0.5 | [1,3] hydrogen shift |
| C=CC.CN[SiH2]C | 75.3 ± 0.5 | +17.9 ± 0.5 | loss of propene |
| C=C.C[SiH2]N(C)C | 83.2 ± 2.1 | +27.1 ± 0.5 | loss of ethylene |

**C=C(ON)/C(C)=C/F**

| product | barrier (kcal/mol) | reaction energy (kcal/mol) | kind |
|---|---|---|---|
| CC1=C(ON)CC1F | 38.2 ± 0.6 | +5.0 ± 0.6 | ring closure (ring of 4) |

**CNC1(C)CN1C**

| product | barrier (kcal/mol) | reaction energy (kcal/mol) | kind |
|---|---|---|---|
| C/N=C(\C)CNC | 39.8 ± 0.5 | -14.8 ± 0.5 |  |
| CNC1(C)[CH-][NH+]1C | 63.4 ± 0.5 | +45.8 ± 0.5 | [1,2] hydrogen shift |
| C=C1CN1C.CN | 69.3 ± 0.5 | +30.5 ± 0.5 | loss of methylamine |
| C.C/N=C1/CN1C | 105.6 ± 0.5 | +22.4 ± 0.5 | loss of methane |

**S[Si@H]1C[C@]2(Cl)C[C@@H]2N1**

| product | barrier (kcal/mol) | reaction energy (kcal/mol) | kind |
|---|---|---|---|
| [S-][Si@H]1C[C@]2(Cl)C[C@@H]2[NH2+]1 | 27.0 ± 0.6 | +6.5 ± 0.6 | [1,3] hydrogen shift |
| C[C@]1(Cl)C[C@@H]1N[SiH]=S | 53.5 ± 0.6 | +9.1 ± 0.6 |  |
| S[Si@H]1C[C@]2(Cl)[CH-][C@@H]2[NH2+]1 | 72.9 ± 0.6 | +65.4 ± 0.6 | hydrogen shift |
| Cl[C@]12C[SiH]=N[C@H]1C2.S | 73.5 ± 0.6 | +72.1 ± 0.6 | loss of hydrogen sulfide |
| C[C@]1(Cl)C=N[Si@@H](S)C1 | 86.2 ± 0.6 | -9.5 ± 0.6 |  |
| C[C@]1(Cl)C[C@@H]1/N=[SiH]\S | 90.1 ± 0.6 | +38.4 ± 0.6 |  |

**C#COB(C)O.CN/N=C/C#N**

| product | barrier (kcal/mol) | reaction energy (kcal/mol) | kind |
|---|---|---|---|
| C=C(OB(C)O)C(C#N)/N=N\C | 40.5 ± 0.8 | -32.2 ± 0.8 | addition |
| CNNC=C=NC#COB(C)O | 80.1 ± 0.8 | +28.0 ± 0.8 | addition |
| CN/N=C/C1=NB(O)OC(C)=C1 | 84.5 ± 0.9 | -78.5 ± 0.8 |  |

**CCCCN(O)SC**

| product | barrier (kcal/mol) | reaction energy (kcal/mol) | kind |
|---|---|---|---|
| CCC/C=N/SC.O | 47.1 ± 0.6 | -27.3 ± 0.6 | loss of water |
| CCC/C=N/O.CS | 50.1 ± 2.1 | +1.3 ± 0.6 | loss of methanethiol |

**C=CC#CC(C)CP**

| product | barrier (kcal/mol) | reaction energy (kcal/mol) | kind |
|---|---|---|---|
| C=CC=C=CC.C=P | 44.5 ± 0.6 | +23.9 ± 0.6 |  |
| C=C/C=C1/PCC1C | 49.7 ± 2.1 | -18.7 ± 0.6 |  |
| CC=C=C=C(C)CP | 70.0 ± 0.6 | +4.6 ± 0.6 | [1,5] hydrogen shift |
| CC=C=C1[C@H](C)[C@H]1P | 73.9 ± 0.6 | +14.0 ± 0.6 |  |

**C=C(F)C(=N)C=O**

| product | barrier (kcal/mol) | reaction energy (kcal/mol) | kind |
|---|---|---|---|
| O=CC1=C(F)CN1 | 58.2 ± 0.5 | +22.2 ± 0.5 | ring closure (ring of 4) |
| C=C(F)C1=NC1O | 58.8 ± 2.1 | +29.7 ± 0.5 |  |
| C=C(F)[C]N.[C-]#[O+] | 62.7 ± 0.5 | +36.2 ± 0.5 | loss of carbon monoxide |
| CC1(F)N=C1C=O | 75.2 ± 2.1 | +20.9 ± 0.5 |  |
| N=C1C(F)=CC1O | 80.1 ± 2.1 | +16.9 ± 0.5 |  |
| C#CC(=N)C=O.F | 83.7 ± 0.5 | +29.3 ± 0.5 | loss of hydrogen fluoride |
| C=CF.N#CC=O | 110.2 ± 0.5 | +19.4 ± 0.5 |  |